Calculated reaction energies (gas phase, electronic energies; reactants and products apart; from a machine-learned potential, ±0.5 kcal/mol)

COC1=[CH:1][CH2:2]1.[BH3:3]>>CO/C(=[CH:1]/[BH2:3])[CH3:2]
broken C1–C2, B3–H4; formed C1–B3, C2–H4
reaction energy -82 kcal/mol

COC1=C[CH2:1]1.[BH3:2]>>COC1=C[CH:1]1[BH2:2].[H:3][H:4]
broken C1–H3, B2–H4; formed C1–B2, H3–H4
reaction energy -1 kcal/mol


O=C(O)C1=[CH:1][CH2:2]1.[BH3:3]>>O=C(O)/C(=[CH:1]/[BH2:3])[CH3:2]
broken C1–C2, B3–H4; formed C1–B3, C2–H4
reaction energy -72 kcal/mol


C1CC1C1=[CH:1][CH2:2]1.[BH3:3]>>C1CC1/C(=[CH:1]/[BH2:3])[CH3:2]
broken C1–C2, B3–H4; formed C1–B3, C2–H4
reaction energy -71 kcal/mol